Easiest reactions found, calculated (gas phase, no zero-point energy; reactants and products apart; from a machine-learned potential)

# C[C@H](O)O[C@H](C)CO

| product | reaction energy (kJ/mol) | barrier (kJ/mol) | kind |
|---|---|---|---|
| CC(O)CO.CC=O | 54 ± 1 | 192 ± 1 | loss of acetaldehyde |
| C=COC(C)CO.O | 84 ± 1 | 291 ± 1 | loss of water |
| C=CCO.CC(O)O | 82 ± 1 | 298 ± 1 |  |
| C=C(C)OC(C)O.O | 35 ± 1 | 316 ± 1 | loss of water |
| C.CC(CO)OC=O | -4 ± 1 | 356 ± 1 | loss of methane |
| C=O.CCOC(C)O | 91 ± 1 | 444 ± 1 | loss of formaldehyde |

# COC1=C(Cl)SC=NC1

| product | reaction energy (kJ/mol) | barrier (kJ/mol) | kind |
|---|---|---|---|
| C#N.C=C(OC)C(=S)Cl | 77 ± 3 | 151 ± 3 | retro-[4+2] cycloaddition |
| COC1=C(Cl)[SH+]C=N[CH-]1 | 182 ± 3 | 197 ± 3 | hydrogen shift |
| [C-]#[N+]C/C(OC)=C(\S)Cl | 93 ± 3 | 200 ± 3 |  |
| CC1(Cl)SC=NCC1=O | -105 ± 3 | 308 ± 9 | [1,3] shift of a group |
| CO.ClC1=C=CN=CS1 | 236 ± 3 | 321 ± 3 | loss of methanol |
| C=NC=S.COC#CCl | 301 ± 3 | 379 ± 3 | retro-[4+2] cycloaddition |

# CCOC1=NCCO1

| product | reaction energy (kJ/mol) | barrier (kJ/mol) | kind |
|---|---|---|---|
| C=C.O=C1NCCO1 | 13 ± 2 | 181 ± 2 | loss of ethylene |
| C/C=N\C(=O)OCC | -32 ± 2 | 275 ± 2 |  |
| C=C.OC1=NCCO1 | 77 ± 2 | 280 ± 2 | loss of ethylene |

# COC(=O)/C=C\N.F

| product | reaction energy (kJ/mol) | barrier (kJ/mol) | kind |
|---|---|---|---|
| CO/C(O)=C/C(N)F | 70 ± 2 | 117 ± 2 | addition |
| COC(=O)CC(N)F | -33 ± 2 | 144 ± 2 | addition |
| COC(=O)C(F)CN | 16 ± 2 | 282 ± 2 | addition |

# C=CC(=O)OC.OO

| product | reaction energy (kJ/mol) | barrier (kJ/mol) | kind |
|---|---|---|---|
| CO/C(O)=C/COO | 28 ± 1 | 119 ± 1 | addition |
| C=CC(O)(OC)OO | 2 ± 1 | 157 ± 1 | addition |
| COC(=O)C(C)OO | -88 ± 1 | 189 ± 2 | addition |

# C=[N+](C)[O-].COC(=O)/C=C\N

| product | reaction energy (kJ/mol) | barrier (kJ/mol) | kind |
|---|---|---|---|
| COC(=O)[C@H]1CN(C)O[C@H]1N | -87 ± 3 | 62 ± 3 | [3+2] cycloaddition |